Calculated reactions, lowest barriers found (electronic energies, gas phase; reactants and products apart; closed-shell steps only)

Reactant: CC[C@H]1CN=C[C@@H]1C
Product: CC[C@H]1C=[NH+][CH-][C@@H]1C
Barrier: 76 ± 1 kcal/mol
Reaction energy: 37 ± 1 kcal/mol

Reactant: CC[C@H]1CN=C[C@@H]1C
Product: [C-]#[N+]CC(CC)CC
Barrier: 79 ± 1 kcal/mol
Reaction energy: 16 ± 1 kcal/mol

Reactant: CC[C@H]1CN=C[C@@H]1C
Product: C.CCC1C=CN=C1
Barrier: 81 ± 1 kcal/mol
Reaction energy: 19 ± 1 kcal/mol

Reactant: CC[C@H]1CN=C[C@@H]1C
Product: C=NC/C(C)=C\CC
Barrier: 92 ± 1 kcal/mol
Reaction energy: 23 ± 1 kcal/mol

---

Reactant: C=C1C(=N)CN=CN1OC
Product: C=O.CC1=NC=NCC1=N
Barrier: 33 ± 1 kcal/mol
Reaction energy: -24 ± 1 kcal/mol

Reactant: C=C1C(=N)CN=CN1OC
Product: C=C1N=CNCC1=N.C=O
Barrier: 45 ± 1 kcal/mol
Reaction energy: -22 ± 1 kcal/mol

---

Reactant: C1=C2SSNB12.OC=C1CC1
Product: O[C@H]1C2(CC2)[C@@]12C=BNSS2
Barrier: 10 ± 1 kcal/mol
Reaction energy: -29 ± 1 kcal/mol

Reactant: C1=C2SSNB12.OC=C1CC1
Product: O=CC1([C@H]2B3NSS[C@@H]32)CC1
Barrier: 19 ± 1 kcal/mol
Reaction energy: -56 ± 1 kcal/mol

Reactant: C1=C2SSNB12.OC=C1CC1
Product: O[C@H](C1=CC1)[C@]12CB1NSS2
Barrier: 30 ± 1 kcal/mol
Reaction energy: -19 ± 1 kcal/mol

---

Reactant: C=C(CO)CC(=O)ON
Product: CC1(CO)CC(=O)ON1
Barrier: 59 ± 1 kcal/mol
Reaction energy: -15 ± 1 kcal/mol

Reactant: C=C(CO)CC(=O)ON
Product: C=C(/C=C(\O)ON)CO
Barrier: 78 ± 1 kcal/mol
Reaction energy: 22 ± 1 kcal/mol

Reactant: C=C(CO)CC(=O)ON
Product: NOC1C=C(CO)CO1
Barrier: 87 ± 1 kcal/mol
Reaction energy: 18 ± 1 kcal/mol

Reactant: C=C(CO)CC(=O)ON
Product: C#CCO.C=C(O)ON
Barrier: 88 ± 1 kcal/mol
Reaction energy: 65 ± 1 kcal/mol

Reactant: C=C(CO)CC(=O)ON
Product: C=CCC(=O)ON.C=O
Barrier: 95 ± 1 kcal/mol
Reaction energy: 22 ± 1 kcal/mol

---

Reactant: CC(O)/C(C=N)=C/CF
Product: CC(O)C(/C=C/F)=C/N
Barrier: 46 ± 1 kcal/mol
Reaction energy: 0 ± 1 kcal/mol

Reactant: CC(O)/C(C=N)=C/CF
Product: C=C/C(C=N)=C/CF.O
Barrier: 72 ± 1 kcal/mol
Reaction energy: 13 ± 1 kcal/mol

Reactant: CC(O)/C(C=N)=C/CF
Product: C[C@H]1O[C@@]1(C=N)CCF
Barrier: 74 ± 1 kcal/mol
Reaction energy: 9 ± 1 kcal/mol

Reactant: CC(O)/C(C=N)=C/CF
Product: C[C@H](O)[C@]1(C=N)C[C@@H]1F
Barrier: 76 ± 1 kcal/mol
Reaction energy: 7 ± 1 kcal/mol

Reactant: CC(O)/C(C=N)=C/CF
Product: C=C=C(C=N)C(C)O.F
Barrier: 77 ± 1 kcal/mol
Reaction energy: 19 ± 1 kcal/mol

Reactant: CC(O)/C(C=N)=C/CF
Product: C=C/C(C=N)=C(\C)O.F
Barrier: 77 ± 1 kcal/mol
Reaction energy: -5 ± 1 kcal/mol

Reactant: CC(O)/C(C=N)=C/CF
Product: CC=O.N=C/C=C\CF
Barrier: 92 ± 1 kcal/mol
Reaction energy: 16 ± 1 kcal/mol

---

Reactant: CC1(S)CC=C(N=O)S1
Product: CC12CC/C(=N/[O-])[S+]1S2
Barrier: 36 ± 2 kcal/mol
Reaction energy: 19 ± 2 kcal/mol

Reactant: CC1(S)CC=C(N=O)S1
Product: CC12CC/C(=N\[O-])[S+]1S2
Barrier: 38 ± 2 kcal/mol
Reaction energy: 17 ± 1 kcal/mol

Reactant: CC1(S)CC=C(N=O)S1
Product: C[C@]1(S)C[C@H]2ON=C2S1
Barrier: 42 ± 1 kcal/mol
Reaction energy: 14 ± 1 kcal/mol

Reactant: CC1(S)CC=C(N=O)S1
Product: CC(=S)C/C=C(\S)N=O
Barrier: 44 ± 1 kcal/mol
Reaction energy: 11 ± 1 kcal/mol

Reactant: CC1(S)CC=C(N=O)S1
Product: C=C(S)C/C=C(\S)N=O
Barrier: 54 ± 1 kcal/mol
Reaction energy: 22 ± 1 kcal/mol

Reactant: CC1(S)CC=C(N=O)S1
Product: C=C(S)CCC(=S)N=O
Barrier: 71 ± 2 kcal/mol
Reaction energy: 22 ± 1 kcal/mol

Reactant: CC1(S)CC=C(N=O)S1
Product: C/C(S)=C\CC(=S)N=O
Barrier: 75 ± 1 kcal/mol
Reaction energy: 21 ± 1 kcal/mol